Calculated reactions, lowest barriers found (gas phase, no zero-point energy; products apart; closed-shell steps only)

reactant: CS(=O)(=O)CCCO
product: CS1(=O)(O)CCCO1
barrier: 46 ± 1 kcal/mol
reaction energy: 44 ± 1 kcal/mol

reactant: CS(=O)(=O)CCCO
product: C=S(=O)(O)CCCO
barrier: 63 ± 1 kcal/mol
reaction energy: 47 ± 1 kcal/mol

reactant: CS(=O)(=O)CCCO
product: CS(=O)(O)=CCCO
barrier: 65 ± 1 kcal/mol
reaction energy: 49 ± 1 kcal/mol

reactant: CS(=O)(=O)CCCO
product: C=CCS(C)(=O)=O.O
barrier: 69 ± 1 kcal/mol
reaction energy: 13 ± 1 kcal/mol

reactant: CS(=O)(=O)CCCO
product: C1COC1.CS(=O)O
barrier: 84 ± 1 kcal/mol
reaction energy: 43 ± 1 kcal/mol

reactant: CS(=O)(=O)CCCO
product: CS1(=O)(O)CCC1O
barrier: 90 ± 1 kcal/mol
reaction energy: 58 ± 1 kcal/mol

reactant: CS(=O)(=O)CCCO
product: C=CO.C=S(C)(=O)O
barrier: 90 ± 1 kcal/mol
reaction energy: 67 ± 1 kcal/mol

reactant: CS(=O)(=O)CCCO
product: C.O=S1(=O)CCCO1
barrier: 92 ± 1 kcal/mol
reaction energy: 2 ± 1 kcal/mol

reactant: COCCC(CO)N(C)C
product: C=CC(CO)N(C)C.CO
barrier: 69 ± 1 kcal/mol
reaction energy: 17 ± 1 kcal/mol

reactant: COCCC(CO)N(C)C
product: C=O.COCCCN(C)C
barrier: 95 ± 1 kcal/mol
reaction energy: 20 ± 1 kcal/mol

reactant: N#CCCC(CO)c1ccc(C#N)cc1
product: C=O.N#CCCCc1ccc(C#N)cc1
barrier: 95 ± 1 kcal/mol
reaction energy: 20 ± 1 kcal/mol

reactant: C=C(C)C(CO)Cc1ccc(F)cc1
product: C=O.CC(C)=CCc1ccc(F)cc1
barrier: 44 ± 1 kcal/mol
reaction energy: 19 ± 1 kcal/mol

reactant: C=C(C)C(CO)Cc1ccc(F)cc1
product: C=C(C)[C@@H]1CC2=CCC(F)=C[C@@H]2[C@H]1O
barrier: 100 ± 2 kcal/mol
reaction energy: 15 ± 1 kcal/mol

reactant: OCC(Cl)Cc1cccs1
product: Cl.OC/C=C\c1cccs1
barrier: 58 ± 1 kcal/mol
reaction energy: 21 ± 1 kcal/mol

reactant: OCC(Cl)Cc1cccs1
product: Cl[C@@H]1CO[C@@]2(CC=CS2)C1
barrier: 65 ± 1 kcal/mol
reaction energy: 12 ± 1 kcal/mol

reactant: OCC(Cl)Cc1cccs1
product: Cl[C@@H]1CO[C@]2(CC=CS2)C1
barrier: 66 ± 1 kcal/mol
reaction energy: 12 ± 1 kcal/mol

reactant: OCC(Cl)Cc1cccs1
product: C=C1CC=CS1.O/C=C\Cl
barrier: 74 ± 1 kcal/mol
reaction energy: 43 ± 1 kcal/mol

reactant: OCC(Cl)Cc1cccs1
product: C=C1CC=CS1.O/C=C/Cl
barrier: 75 ± 1 kcal/mol
reaction energy: 48 ± 1 kcal/mol

reactant: OCC(Cl)Cc1cccs1
product: Cl[C@@H]1CO[C@@H]2C=CS[C@H]2C1
barrier: 77 ± 1 kcal/mol
reaction energy: 14 ± 1 kcal/mol

reactant: OCC(Cl)Cc1cccs1
product: C=O.ClCCc1cccs1
barrier: 100 ± 1 kcal/mol
reaction energy: 23 ± 1 kcal/mol

reactant: OCC(Cl)Cc1cccs1
product: OCC(Cl)CC=C=CC=S
barrier: 109 ± 1 kcal/mol
reaction energy: 48 ± 1 kcal/mol

reactant: COCC(CN)CO
product: C=O.CC(CN)CO
barrier: 92 ± 2 kcal/mol
reaction energy: 10 ± 1 kcal/mol

reactant: COCC(CN)CO
product: C=O.COCCCN
barrier: 95 ± 1 kcal/mol
reaction energy: 21 ± 1 kcal/mol

reactant: COCC(CN)CO
product: C=N.COCCCO
barrier: 108 ± 1 kcal/mol
reaction energy: 24 ± 1 kcal/mol

reactant: COCC(CN)CO
product: CC(N)C(CO)CO
barrier: 112 ± 2 kcal/mol
reaction energy: -9 ± 1 kcal/mol

reactant: CC(CO)C1CCC1
product: C=C.C=CC(C)CO
barrier: 72 ± 2 kcal/mol
reaction energy: 21 ± 1 kcal/mol

reactant: CC(CO)C1CCC1
product: C=C(C)C1CCC1.O
barrier: 73 ± 1 kcal/mol
reaction energy: 10 ± 1 kcal/mol

reactant: CC(CO)C1CCC1
product: C=CC1CCC1.CO
barrier: 89 ± 2 kcal/mol
reaction energy: 27 ± 1 kcal/mol

reactant: CC(CO)C1CCC1
product: C=O.CCC1CCC1
barrier: 92 ± 1 kcal/mol
reaction energy: 20 ± 1 kcal/mol

reactant: NC(=O)C(CO)CC1CC1
product: N=C(O)C(CO)CC1CC1
barrier: 48 ± 1 kcal/mol
reaction energy: 15 ± 1 kcal/mol

reactant: NC(=O)C(CO)CC1CC1
product: N[C@@]1(O)OC[C@@H]1CC1CC1
barrier: 52 ± 1 kcal/mol
reaction energy: 26 ± 1 kcal/mol

reactant: NC(=O)C(CO)CC1CC1
product: C=C(CC1CC1)C(N)=O.O
barrier: 70 ± 1 kcal/mol
reaction energy: 13 ± 1 kcal/mol

reactant: NC(=O)C(CO)CC1CC1
product: N=C=O.OCCCC1CC1
barrier: 89 ± 1 kcal/mol
reaction energy: 20 ± 1 kcal/mol

reactant: CC(CO)c1ccncc1
product: C/C=C1\C=CN=CC1.C=O
barrier: 60 ± 1 kcal/mol
reaction energy: 50 ± 1 kcal/mol

reactant: CC(CO)c1ccncc1
product: C/C=C1/C=CN=CC1.C=O
barrier: 61 ± 1 kcal/mol
reaction energy: 49 ± 1 kcal/mol

reactant: CC(CO)c1ccncc1
product: C[C@@H]1CO[C@]12C=CN=CC2
barrier: 81 ± 1 kcal/mol
reaction energy: 40 ± 1 kcal/mol

reactant: CC(CO)c1ccncc1
product: C[C@@H]1CO[C@@H]2CN=CC=C12
barrier: 88 ± 1 kcal/mol
reaction energy: 24 ± 1 kcal/mol

reactant: CC(CO)c1ccncc1
product: C[C@@H]1CO[C@H]2CN=CC=C12
barrier: 89 ± 1 kcal/mol
reaction energy: 24 ± 1 kcal/mol

reactant: CC(CO)c1ccncc1
product: C=O.CCc1ccncc1
barrier: 93 ± 1 kcal/mol
reaction energy: 20 ± 1 kcal/mol

reactant: CC(CO)c1ccncc1
product: C[C@@H]1CO[C@H]2C=NC=C[C@H]12
barrier: 94 ± 1 kcal/mol
reaction energy: 32 ± 1 kcal/mol

reactant: OCC(Cc1ccco1)C(F)F
product: FC(F)[C@@H]1CO[C@@]2(CC=CO2)C1
barrier: 60 ± 1 kcal/mol
reaction energy: 0 ± 1 kcal/mol

reactant: OCC(Cc1ccco1)C(F)F
product: C=C(Cc1ccco1)C(F)F.O
barrier: 74 ± 1 kcal/mol
reaction energy: 13 ± 1 kcal/mol

reactant: OCC(Cc1ccco1)C(F)F
product: FC(F)[C@@H]1CO[C@H]2C=CO[C@@H]2C1
barrier: 74 ± 1 kcal/mol
reaction energy: 15 ± 1 kcal/mol

reactant: OCC(Cc1ccco1)C(F)F
product: OC[C@@H]1C[C@]2(C=CCO2)C1(F)F
barrier: 76 ± 1 kcal/mol
reaction energy: 22 ± 1 kcal/mol

reactant: OCC(Cc1ccco1)C(F)F
product: O[C@@H]1[C@@H](C(F)F)C[C@]12C=CCO2
barrier: 79 ± 1 kcal/mol
reaction energy: 20 ± 1 kcal/mol

reactant: OCC(Cc1ccco1)C(F)F
product: O/C=C\C=C=CC(CO)C(F)F
barrier: 88 ± 1 kcal/mol
reaction energy: 37 ± 1 kcal/mol

reactant: OCC(Cc1ccco1)C(F)F
product: FC(F)[C@@H]1CO[C@H]2C=C[C@H](C1)O2
barrier: 93 ± 1 kcal/mol
reaction energy: 71 ± 1 kcal/mol

reactant: CC(C)CO
product: C=C(C)C.O
barrier: 73 ± 1 kcal/mol
reaction energy: 9 ± 1 kcal/mol

reactant: CC(C)CO
product: CC(C)C=O.[H][H]
barrier: 91 ± 1 kcal/mol
reaction energy: 24 ± 1 kcal/mol

reactant: CC(C)CO
product: C=O.CCC
barrier: 92 ± 1 kcal/mol
reaction energy: 20 ± 1 kcal/mol

reactant: CC(C)CO
product: CC(C)(C)O
barrier: 96 ± 1 kcal/mol
reaction energy: -6 ± 1 kcal/mol

reactant: CC(C)CO
product: C.CCC=O
barrier: 99 ± 1 kcal/mol
reaction energy: 9 ± 1 kcal/mol

reactant: CC(C)CO
product: CC1CC1.O
barrier: 102 ± 1 kcal/mol
reaction energy: 19 ± 1 kcal/mol

reactant: CC(C)CO
product: CCC(C)O
barrier: 103 ± 1 kcal/mol
reaction energy: -2 ± 1 kcal/mol

reactant: CC(C)CO
product: CC(C)=CO.[H][H]
barrier: 112 ± 1 kcal/mol
reaction energy: 31 ± 1 kcal/mol

reactant: OCC(CF)CCl
product: C=C(CO)CCl.F
barrier: 63 ± 1 kcal/mol
reaction energy: 12 ± 1 kcal/mol

reactant: OCC(CF)CCl
product: C=C(CO)CF.Cl
barrier: 63 ± 1 kcal/mol
reaction energy: 19 ± 1 kcal/mol

reactant: OCC(CF)CCl
product: C=C(CF)CCl.O
barrier: 67 ± 1 kcal/mol
reaction energy: 12 ± 1 kcal/mol

reactant: OCC(CF)CCl
product: C=CCF.OCCl
barrier: 77 ± 1 kcal/mol
reaction energy: 25 ± 1 kcal/mol

reactant: OCC(CF)CCl
product: O=CC(CF)CCl.[H][H]
barrier: 93 ± 1 kcal/mol
reaction energy: 26 ± 1 kcal/mol

reactant: OCC(CF)CCl
product: C=O.FCCCCl
barrier: 96 ± 1 kcal/mol
reaction energy: 19 ± 1 kcal/mol

reactant: OCC(CF)CCl
product: OC(CCl)CCF
barrier: 110 ± 1 kcal/mol
reaction energy: -3 ± 1 kcal/mol